Easiest computed reactions found for C1=CC(C2CC2)CC1, by partner (electronic energies, gas phase; reactants and products apart; closed-shell steps only)

barrier and reaction energy in kJ/mol
methyl vinyl ether → COCCC1C=C(C2CC2)CC1   167 ± 2   -93 ± 2
hydrogen cyanide → N=C[C@H]1C=CC[C@@H]1C1CC1   159 ± 3   -41 ± 3
water → O[C@H]1CCC[C@H]1C1CC1   231 ± 2   -50 ± 2
imidazole → C1=N[C@H]2N[C@@H]1[C@@H]1CC[C@H](C3CC3)[C@@H]12   128 ± 4   -29 ± 4
hydrogen sulfide → S[C@H]1CC[C@H](C2CC2)C1   186 ± 3   -80 ± 3
borane → B[C@H]1C=C[C@@H](C2CC2)C1.[H][H]   67 ± 3   9 ± 3